Lowest calculated barriers found (electronic energies, gas phase)

reaction, reaction energy, barrier (kcal/mol)
F/C=C/[C@H]1C[C@H]1P -> FC/C=C\CC=P | -4 ± 1 | 31 ± 1
F/C=C/[C@H]1C[C@H]1P -> F[C@@H]1C=C[C@H](P)C1 | -26 ± 1 | 52 ± 2